Computed reactions, easiest found (gas phase, no zero-point energy; reactants and products apart; closed-shell steps only; machine-learned potential)

reactant: N#C[C@H]1O[C@@]1(N)CN
product: N#CC(O)C(=N)CN
barrier: 24.2 ± 0.6 kcal/mol
reaction energy: -12.2 ± 0.6 kcal/mol

reactant: N#C[C@H]1O[C@@]1(N)CN
product: N#CC(O)/C(N)=C\N
barrier: 46.7 ± 0.6 kcal/mol
reaction energy: -8.2 ± 0.6 kcal/mol

---

reactant: N=C(NCl)N1CCCO1
product: N/C(=N/Cl)N1CCCO1
barrier: 41.4 ± 0.6 kcal/mol
reaction energy: -3.5 ± 0.6 kcal/mol

reactant: N=C(NCl)N1CCCO1
product: N=C([N-]Cl)[NH+]1CCCO1
barrier: 46.8 ± 0.6 kcal/mol
reaction energy: 21.2 ± 0.6 kcal/mol

reactant: N=C(NCl)N1CCCO1
product: C=CCO/N=C(\N)NCl
barrier: 75.5 ± 0.6 kcal/mol
reaction energy: 7.8 ± 0.6 kcal/mol

---

reactant: C=C=C1CC1F.PCNCBr
product: C/C(PCNCBr)=C1/CC1F
barrier: 44.8 ± 0.8 kcal/mol
reaction energy: -43.2 ± 0.8 kcal/mol

---

reactant: C=C=NC(C)(N)C#N
product: CC#N.CC(=N)C#N
barrier: 23.1 ± 0.6 kcal/mol
reaction energy: -13.6 ± 0.6 kcal/mol

reactant: C=C=NC(C)(N)C#N
product: CC(N)=C=NCC#N
barrier: 26.0 ± 0.6 kcal/mol
reaction energy: 4.7 ± 0.6 kcal/mol

reactant: C=C=NC(C)(N)C#N
product: C=C(N)C#N.CC#N
barrier: 30.4 ± 0.6 kcal/mol
reaction energy: -11.5 ± 0.6 kcal/mol

---

reactant: CC#CC#CCCC(=O)O
product: CC#C/C=C1\CCC(=O)O1
barrier: 77.1 ± 0.4 kcal/mol
reaction energy: -19.2 ± 0.4 kcal/mol

reactant: CC#CC#CCCC(=O)O
product: CC#CC#CCC.O=C=O
barrier: 80.4 ± 0.4 kcal/mol
reaction energy: -5.1 ± 0.4 kcal/mol

reactant: CC#CC#CCCC(=O)O
product: CC=C=C=C1CC1C(=O)O
barrier: 81.9 ± 0.4 kcal/mol
reaction energy: 18.0 ± 0.4 kcal/mol

reactant: CC#CC#CCCC(=O)O
product: CC#C/C=C1\CC1C(=O)O
barrier: 85.3 ± 2.0 kcal/mol
reaction energy: 7.8 ± 0.4 kcal/mol

reactant: CC#CC#CCCC(=O)O
product: CC#CC1=C=CCC(O)O1
barrier: 97.0 ± 0.5 kcal/mol
reaction energy: 47.1 ± 0.4 kcal/mol

reactant: CC#CC#CCCC(=O)O
product: C#CC#CC.C=CC(=O)O
barrier: 107.4 ± 0.5 kcal/mol
reaction energy: 28.3 ± 0.4 kcal/mol

---

reactant: C[C@H](N)CC[C@H](N)S
product: C[C@H](N)CC[C@H]([NH3+])[S-]
barrier: 31.2 ± 0.6 kcal/mol
reaction energy: 19.8 ± 0.6 kcal/mol

reactant: C[C@H](N)CC[C@H](N)S
product: CCC(C)N.NC=S
barrier: 74.1 ± 0.6 kcal/mol
reaction energy: 5.9 ± 0.6 kcal/mol